CSC=C=O with 6 partners: lowest computed barriers found (gas phase, no zero-point energy; relative to the pair in contact; products in contact; machine-learned potential, ±2 kJ/mol)

| partner | products | barrier (kJ/mol) | reaction energy (kJ/mol) |
|---|---|---|---|
| chloride | CCl.O=C=C[S-] | 113 | 73 |
| bromide | CSC#CO.[Br-] | 168 | 79 |
| acetaldehyde enolate | C=CO.CSC#C[O-] | 3 | -17 |
| methoxymethyl cation | C=[S+]/C=C/OCOC | 99 | -64 |
| cyanide | C#N.CSC#C[O-] | 32 | 13 |
| methaniminium | C=[NH+]/C([O-])=C\[SH+]C | 102 | 44 |